Hydrogen shift, carried by another molecule, calculated barrier and reaction energy (electronic energies, gas phase; reactants and products apart; closed-shell steps only; machine-learned potential, ±0.8 kcal/mol)

(barrier, reaction energy; kcal/mol)
C1=CCC=C1.COCCC(=O)F>>C1=CCC=C1.COC/C=C(\O)F  73.8  20.6
C#[N+][O-].O=C(F)CC1CO1>>O=C(F)CC1CO1.[C-]#[N+]O  57.7  14.7
CCO.O=C(F)CCl>>CCO.O/C(F)=C/Cl  49.4  23.4
CC(=O)NCC(=O)F.CO>>CC(=O)N/C=C(/O)F.CO  48.3  24.3
N.O=C(F)CCc1ccccc1>>N.O/C(F)=C\Cc1ccccc1  43.3  23.6
CS(=O)CC(=O)F.c1c[nH]cn1>>CS(=O)/C=C(\O)F.c1c[nH]cn1  27.6  11.7
N#CN/C=C\O.PCN1CC1Cl>>N=C=N/C=C\O.PCN1CC1Cl  68.1  4.2
C=CN(C)C.O=C(F)CCF>>C=CN(C)C.O/C(F)=C\CF  31.7  22.3
C#[N+][O-].CC(=O)F>>CC(=O)F.[C-]#[N+]O  51.6  14.7
CO.O=C(F)CC1CC1>>CO.O/C(F)=C\C1CC1  58.9  22.6
C#[N+][O-].O=C(F)Cc1ccco1>>O=C(F)Cc1ccco1.[C-]#[N+]O  56.7  14.7
CCCC(=O)F.NN>>CC/C=C(\O)F.NN  41.7  24.5